[R]C=CC=N (ring closure (ring of 4)): calculated barriers against R (electronic energies, gas phase; closed-shell steps only; lowest routes found; from a machine-learned potential, ±0.5 kcal/mol)

R = fluoro: N=C/C=C/F → FC1C=CN1

| R | barrier relative to R = H (kcal/mol) | reaction energy (kcal/mol) |
|---|---|---|
| dimethylamino | -14.2 | 24.8 |
| fluoro | -9.2 | 17.7 |
| amino | -4.1 | 23.6 |
| methoxy | -2.4 | 23.8 |
| H | 0.0 | 21.9 |
| silyl | 0.3 | 22.0 |
| dimethylphosphino | 0.9 | 20.8 |
| 2-thienyl | 0.9 | 24.6 |
| 4-fluorophenyl | 1.6 | 24.2 |
| cyano | 5.3 | 23.2 |
| isopropyl | 5.4 | 20.4 |
| difluoromethyl | 6.3 | 18.7 |
(R = H: 50.8 kcal/mol)